Easiest reactions found, calculated (gas phase, no zero-point energy; reactants and products apart; closed-shell steps only; from a machine-learned potential)

# C/C(=C/Br)NN.C=NC(C)C=O
  C=N[C@@H](C)CO[C@H](Br)C(=C)NN   activation energy 204 ± 4 kJ/mol   ΔE -34 ± 4 kJ/mol  (addition)


# C/C=C(\OC)C(C)Cl
  C=C/C(=C/C)OC.Cl   activation energy 210 ± 2 kJ/mol   ΔE 71 ± 2 kJ/mol  (loss of hydrogen chloride)
  C=C/C(=C\C)OC.Cl   activation energy 212 ± 2 kJ/mol   ΔE 66 ± 2 kJ/mol  (loss of hydrogen chloride)
  CC(C)C(=O)C(C)Cl   activation energy 320 ± 2 kJ/mol   ΔE -97 ± 2 kJ/mol  ([1,3] shift of a group)
  CC=C=C(C)Cl.CO   activation energy 325 ± 2 kJ/mol   ΔE 127 ± 2 kJ/mol  (loss of methanol)
  C/C=C/C(C)Cl.C=O   activation energy 431 ± 2 kJ/mol   ΔE 46 ± 2 kJ/mol  (loss of formaldehyde)


# C/C=C(\C)[Si@@H](O)[C@H](CN)CO
  CC[C@]1(C)OC[C@@H](CN)[Si@@H]1O   activation energy 264 ± 3 kJ/mol   ΔE -3 ± 3 kJ/mol
  CC[C@@]1(C)O[Si@H]1[C@H](CN)CO   activation energy 313 ± 3 kJ/mol   ΔE 131 ± 3 kJ/mol
  C/C=C(\C)[SiH](O)CCO.C=N   activation energy 456 ± 3 kJ/mol   ΔE 102 ± 3 kJ/mol


# CCOCC(=N)CCl
  C=C(N)CCl.CC=O   activation energy 229 ± 2 kJ/mol   ΔE 16 ± 2 kJ/mol  (loss of acetaldehyde)
  CCOC/C(N)=C\Cl   activation energy 264 ± 2 kJ/mol   ΔE 9 ± 2 kJ/mol  ([1,3] hydrogen shift)
  NC1(CCl)CCOC1   activation energy 327 ± 9 kJ/mol   ΔE -49 ± 2 kJ/mol
  CCO/C=C(/N)CCl   activation energy 355 ± 2 kJ/mol   ΔE 5 ± 2 kJ/mol  ([1,3] hydrogen shift)
  CCOC.N#CCCl   activation energy 392 ± 2 kJ/mol   ΔE 54 ± 2 kJ/mol
  C[C@@H]1OC[C@]1(N)CCl   activation energy 414 ± 2 kJ/mol   ΔE 11 ± 2 kJ/mol
  CCOCC#N.CCl   activation energy 437 ± 2 kJ/mol   ΔE 35 ± 2 kJ/mol  (loss of chloromethane)


# CCC(C)C(=O)CNO
  CC[C@@H](C)[C@@]1(O)CNO1   activation energy 219 ± 3 kJ/mol   ΔE 60 ± 3 kJ/mol
  CCC(C)C(=O)C=N.O   activation energy 227 ± 3 kJ/mol   ΔE -102 ± 3 kJ/mol  (loss of water)
  CC[C@@H](C)[C@]1(O)CN1O   activation energy 261 ± 3 kJ/mol   ΔE 78 ± 3 kJ/mol
  CC/C(C)=C(\O)CNO   activation energy 305 ± 3 kJ/mol   ΔE 37 ± 3 kJ/mol  ([1,3] hydrogen shift)


# CC(C)([SiH3])CC=S
  CC1(C)CCS[SiH2]1   activation energy 172 ± 2 kJ/mol   ΔE -173 ± 2 kJ/mol
  CC1(C)C[CH-][SH+][SiH2]1   activation energy 173 ± 2 kJ/mol   ΔE 112 ± 2 kJ/mol
  C=C(C)[SiH3].C=CS   activation energy 189 ± 2 kJ/mol   ΔE 97 ± 2 kJ/mol
  C=C(C)C.[SiH3]C=S   activation energy 199 ± 2 kJ/mol   ΔE 96 ± 2 kJ/mol
  C=CS.CC(C)=[SiH2]   activation energy 233 ± 2 kJ/mol   ΔE 175 ± 2 kJ/mol
  CC(C)([SiH3])/C=C/S   activation energy 245 ± 2 kJ/mol   ΔE -4 ± 2 kJ/mol  ([1,3] hydrogen shift)
  C[C@]1([SiH3])C[C@H](S)C1   activation energy 295 ± 2 kJ/mol   ΔE 10 ± 2 kJ/mol


# C[C@@H]1CC[C@](C)(N)[C@@]12OC2=S
  C[C@@H]1CC[C@](C)(N)[C@]12SC2=O   activation energy 71 ± 3 kJ/mol   ΔE -68 ± 3 kJ/mol  ([1,3] shift of a group)
  CC[C@@H](C)[C@@]1(C(C)=N)OC1=S   activation energy 439 ± 3 kJ/mol   ΔE 48 ± 3 kJ/mol


# C=C=CN(C)C#C[SiH3]
  C#CC.C=NC#C[SiH3]   activation energy 226 ± 2 kJ/mol   ΔE 71 ± 2 kJ/mol


# N[C@@]1(F)CN=C(Cl)[C@@H]1S
  F.[NH2+]=C1CN=C(Cl)C1[S-]   activation energy 119 ± 3 kJ/mol   ΔE 153 ± 3 kJ/mol  (loss of hydrogen fluoride)
  F.NC1=CN=C(Cl)C1S   activation energy 201 ± 3 kJ/mol   ΔE 73 ± 3 kJ/mol  (loss of hydrogen fluoride)
  F.N=C1CN=C(Cl)C1S   activation energy 206 ± 3 kJ/mol   ΔE 65 ± 3 kJ/mol  (loss of hydrogen fluoride)
  N=C(F)CN/C(Cl)=C\S   activation energy 267 ± 3 kJ/mol   ΔE 77 ± 3 kJ/mol
  NC1(F)C=NC(Cl)=C1.S   activation energy 272 ± 3 kJ/mol   ΔE 124 ± 3 kJ/mol  (loss of hydrogen sulfide)
  N[C@@]1(F)CN[C@]2(Cl)S[C@H]12   activation energy 275 ± 3 kJ/mol   ΔE 39 ± 3 kJ/mol
  FC1=CN=C(Cl)C1S.N   activation energy 320 ± 3 kJ/mol   ΔE 121 ± 3 kJ/mol  (loss of ammonia)
  F[C@@]12CN[C@@](Cl)(N1)[C@@H]2S   activation energy 381 ± 3 kJ/mol   ΔE 117 ± 3 kJ/mol


# CCC(C)(F)[Si](C)(C)C
  CCC(C)(C)[Si](C)(C)F   activation energy 188 ± 3 kJ/mol   ΔE -183 ± 3 kJ/mol
  C=C(CC)[Si](C)(C)C.F   activation energy 215 ± 3 kJ/mol   ΔE 51 ± 3 kJ/mol  (loss of hydrogen fluoride)
  C/C=C(\C)[Si](C)(C)C.F   activation energy 217 ± 3 kJ/mol   ΔE 44 ± 3 kJ/mol  (loss of hydrogen fluoride)


# CC#COC(O)C1=NCCO1
  CC=C=O.O=CC1=NCCO1   activation energy 108 ± 3 kJ/mol   ΔE -63 ± 3 kJ/mol
  CC(=C=O)N1CCO/C1=C\O   activation energy 124 ± 3 kJ/mol   ΔE -36 ± 3 kJ/mol  ([3,3] sigmatropic shift)
  CC#CO.O=CC1=NCCO1   activation energy 198 ± 3 kJ/mol   ΔE 59 ± 3 kJ/mol
  CC#COC=O.[C-]#[N+]CCO   activation energy 242 ± 3 kJ/mol   ΔE 110 ± 3 kJ/mol
  CC#COC(O)C(=O)/N=C\C   activation energy 280 ± 3 kJ/mol   ΔE -3 ± 3 kJ/mol


# C=C(C[SiH3])C(=S)C=N
  C=C1C[SiH2]NC=C1S   activation energy 173 ± 2 kJ/mol   ΔE -166 ± 2 kJ/mol
  [SiH3]CC1=C([S-])C=[NH+]C1   activation energy 190 ± 2 kJ/mol   ΔE -11 ± 2 kJ/mol  (ring closure (ring of 5))
  CC1=C(C=N)S[SiH2]C1   activation energy 200 ± 2 kJ/mol   ΔE -175 ± 2 kJ/mol
  C=C1C[SiH2]S/C1=C\N   activation energy 219 ± 3 kJ/mol   ΔE -168 ± 2 kJ/mol
  C=C1C[SiH2]N[C@@H]2S[C@@H]12   activation energy 231 ± 3 kJ/mol   ΔE -44 ± 2 kJ/mol
  C=C(C[SiH3])C(S)=C=N   activation energy 262 ± 9 kJ/mol   ΔE 29 ± 2 kJ/mol  ([1,3] hydrogen shift)